Ring opening, calculated (electronic energies, gas phase; closed-shell steps only)

barrier, reaction energy in eV
CC(C)(Br)C1(O)CN1 | [CH2-]/[NH+]=C(\O)C(C)(C)Br | 2.33 ± 0.02 | 1.04 ± 0.03
C=C=C1O[Si]1(C)N | C=C=C([O-])[Si](C)=[NH2+] | 1.80 ± 0.02 | 1.61 ± 0.02
O=C=C(F)C1CC=N1 | C=C/N=C/C(F)=C=O | 1.25 ± 0.02 | -0.45 ± 0.02
CC1=C=C(C)C2=C(CC2)O1 | CC#C/C(C)=C1/CCC1=O | 0.19 ± 0.02 | -1.25 ± 0.02
CC1=CC(C(=S)Cl)O1 | CC(=O)/C=C\C(=S)Cl | 1.57 ± 0.02 | -0.97 ± 0.02
CC1NC1(F)F | C/C=[NH+]\[C-](F)F | 2.37 ± 0.09 | 1.47 ± 0.02
CC1NN1CF | C/C=[NH+]/[N-]CF | 1.90 ± 0.02 | 0.27 ± 0.02
C#COC1=C=NC=CC1 | C#COC#C/N=C\C=C | 1.69 ± 0.03 | 0.33 ± 0.03
NC(F)N1CC(=S)N1 | C=C([S-])/[NH+]=N/C(N)F | 2.32 ± 0.09 | 1.18 ± 0.02
CP(CN1N=CO1)C(F)CO | CP(C/N=N\C=O)C(F)CO | 0.91 ± 0.09 | -1.41 ± 0.03
C=C(N)N1NC1C | C=C(N)[N-]/[NH+]=C/C | 1.59 ± 0.02 | 0.08 ± 0.02
CCOC[C@H]1O[C@H]2N[C@@H]12 | CCOCC1[CH-][NH+]=CO1 | 1.76 ± 0.09 | 0.21 ± 0.03
CN1[C@](O)(Cl)[C@@]1(C)C=N | CC(=C\[NH-])/[N+](C)=C(\O)Cl | 1.75 ± 0.03 | 1.12 ± 0.03
C=C(C)C1=NSNC1(N)O | C=C(C)/C(N=S=N)=C(/N)O | 1.66 ± 0.03 | 0.92 ± 0.03
CC1CC(Cl)=C1N | C=C(Cl)/C(N)=C/C | 1.54 ± 0.02 | -0.18 ± 0.02